Calculated reaction energies (gas phase, no zero-point energy; closed-shell steps only; ±0.5 kcal/mol)

reaction, reaction energy (kcal/mol)
CC[C@]1(C)ONC[C@@H]1F>>CCC(=O)C(F)CNC,-28
C/C([O-])=C/C(=O)CC=O>>C=C([O-])C(C=O)C(C)=O,18
C/C([O-])=C/C(=O)CC=O>>CC(=O)C1O[CH-]CC1=O,64